Loss of nitrogen: 7 computed examples (gas phase, electronic energies; ±0.6 kcal/mol)

barrier in kcal/mol
- N=NC/C(N)=C\O → C=C(N)CO.N#N: 17.1
- C/N=C(\CON)N=N → CN[C]CON.N#N: 19.1
- N=NC(=S)C1=NC(Cl)CC1 → N#N.S[C]C1=NC(Cl)CC1: 20.0
- CCC(=O)OON=N → CCC(=O)[OH+][O-].N#N: 10.1
- CCC(=O)OON=N → CCC(=O)OO.N#N: 16.7
- N=NC(=S)C1=NC(Cl)CC1 → N#N.S=C=C1CCC(Cl)N1: 19.0
- C/N=C(/N=N)C(C)SS → CN[C]C(C)SS.N#N: 20.9